Lowest calculated barriers found (electronic energies, gas phase; products apart; machine-learned potential)

reactant: C=C(N)C1(CP)CN=N1
product: C=C(N)C(=C)CP.N#N
barrier: 29.4 ± 2.1 kcal/mol
reaction energy: -56.9 ± 0.6 kcal/mol

reactant: C=C(N)C1(CP)CN=N1
product: C=N/N=C(\CP)C(=C)N
barrier: 37.7 ± 0.6 kcal/mol
reaction energy: -13.2 ± 0.6 kcal/mol

reactant: C=C(N)C1(CP)CN=N1
product: C[C@@]1(N)N2N=C[C@]21CP
barrier: 55.6 ± 0.7 kcal/mol
reaction energy: 17.2 ± 0.6 kcal/mol

reactant: C=C(N)C1(CP)CN=N1
product: C=C([NH-])C1(CP)CN=[NH+]1
barrier: 57.7 ± 2.1 kcal/mol
reaction energy: 49.5 ± 2.1 kcal/mol

reactant: C=C(N)C1(CP)CN=N1
product: C=C=N.PCC1=NNC1
barrier: 63.2 ± 0.6 kcal/mol
reaction energy: 31.6 ± 0.6 kcal/mol

reactant: C=CC/C(C=O)=C/C(C)F
product: C/C(F)=C/[C@@]1(C=O)C[C@H]1C
barrier: 50.2 ± 0.7 kcal/mol
reaction energy: -0.3 ± 0.7 kcal/mol

reactant: C=CC/C(C=O)=C/C(C)F
product: C[C@@H]1C/C(=C/[C@@H](C)F)C1=O
barrier: 62.4 ± 2.1 kcal/mol
reaction energy: -4.9 ± 0.7 kcal/mol

reactant: C=CC/C(C=O)=C/C(C)F
product: C=C[C@@H]1[C@@H](C=O)[C@@H]1[C@@H](C)F
barrier: 70.5 ± 2.1 kcal/mol
reaction energy: 4.3 ± 0.7 kcal/mol

reactant: C=C1CN[C@@](F)([C@@H](C)N)OC1
product: C=C1CN=C(C(C)N)OC1.F
barrier: 27.7 ± 0.8 kcal/mol
reaction energy: 11.4 ± 0.8 kcal/mol

reactant: C=C1CN[C@@](F)([C@@H](C)N)OC1
product: C=C(CO)C/N=C(\F)C(C)N
barrier: 60.6 ± 0.8 kcal/mol
reaction energy: 14.2 ± 0.8 kcal/mol

reactant: C=C/C=N\C(=C)C#CBr
product: BrC#CC1=NC=CCC1
barrier: 28.3 ± 0.6 kcal/mol
reaction energy: -21.7 ± 0.6 kcal/mol

reactant: C=C/C=N\C(=C)C#CBr
product: BrC#CC1=N[C@@H]2C[C@@H]2C1
barrier: 39.8 ± 0.7 kcal/mol
reaction energy: -12.6 ± 0.6 kcal/mol

reactant: C=C/C=N\C(=C)C#CBr
product: C=C=C/N=C(\C)C#CBr
barrier: 43.2 ± 0.6 kcal/mol
reaction energy: 12.8 ± 0.6 kcal/mol

reactant: CC(Cl)C#CC(N)=O
product: CC(Cl)C#CC(=N)O
barrier: 46.5 ± 0.6 kcal/mol
reaction energy: 11.2 ± 0.6 kcal/mol

reactant: CC(Cl)C#CC(N)=O
product: CC(Cl)=C=C=C(N)O
barrier: 53.9 ± 0.6 kcal/mol
reaction energy: 25.8 ± 0.6 kcal/mol

reactant: CC(Cl)C#CC(N)=O
product: C=CC#CC(N)=O.Cl
barrier: 56.8 ± 0.6 kcal/mol
reaction energy: 15.8 ± 0.6 kcal/mol

reactant: CC(Cl)C#CC(N)=O
product: CC(Cl)C(N)=C=C=O
barrier: 62.3 ± 0.6 kcal/mol
reaction energy: 1.9 ± 0.6 kcal/mol

reactant: CC(Cl)C#CC(N)=O
product: CC1C(Cl)=C1C(N)=O
barrier: 65.8 ± 2.1 kcal/mol
reaction energy: 17.1 ± 0.6 kcal/mol

reactant: CC(Cl)C#CC(N)=O
product: NC(O)=C=C1CC1Cl
barrier: 70.2 ± 0.6 kcal/mol
reaction energy: 42.8 ± 0.6 kcal/mol

reactant: CC(Cl)C#CC(N)=O
product: CC1OC(N)=C=C1Cl
barrier: 72.0 ± 0.6 kcal/mol
reaction energy: 22.5 ± 0.6 kcal/mol

reactant: CC(Cl)C#CC(N)=O
product: C#CC(C)Cl.N=C=O
barrier: 74.0 ± 0.6 kcal/mol
reaction energy: 15.6 ± 0.6 kcal/mol

reactant: CC(Cl)C#CC(N)=O
product: CC(Cl)/C=C1\OC1=N
barrier: 80.1 ± 0.6 kcal/mol
reaction energy: 30.1 ± 0.6 kcal/mol

reactant: CC1=COC(O)(CO)CCC1
product: CC(C=O)CCCC(=O)CO
barrier: 40.1 ± 0.5 kcal/mol
reaction energy: -2.9 ± 0.5 kcal/mol

reactant: CC1=COC(O)(CO)CCC1
product: C/C(=C/O)CCCC(=O)CO
barrier: 52.2 ± 0.5 kcal/mol
reaction energy: 1.6 ± 0.4 kcal/mol

reactant: CC1=COC(O)(CO)CCC1
product: CC(C=O)CC/C=C(\O)CO
barrier: 53.7 ± 0.4 kcal/mol
reaction energy: 9.6 ± 0.4 kcal/mol

reactant: CC1=COC(O)(CO)CCC1
product: C=CC(O)(CO)OCC(=C)C
barrier: 69.9 ± 0.4 kcal/mol
reaction energy: 27.2 ± 0.4 kcal/mol